Calculated reactions (electronic energies, gas phase)

**O=C1[C@@H](O)[C@H]2N=C[C@@]12F**
1. O=C[C@]1(O)[C@H]2N=C[C@]21F; activation energy 45.0 ± 0.7 kcal/mol
2. O=C1[C@H]2O[C@@H]3N[C@H]2[C@]13F; activation energy 45.3 ± 0.6 kcal/mol
3. O=CC(=O)C1(F)C=NC1; activation energy 51.8 ± 0.7 kcal/mol

---

**CCC1=C=NC(C)C=C1C**
1. CCC1=C(C)CC(C)=N[C]1; activation energy 44.9 ± 0.8 kcal/mol
2. CCC1=C(C)[C@@H]2C1=N[C@H]2C; activation energy 48.2 ± 0.7 kcal/mol
3. CCc1cnc(C)cc1C; activation energy 50.8 ± 0.7 kcal/mol
4. CCC1C#[N+][C-](C)C=C1C; activation energy 61.0 ± 2.1 kcal/mol

---

**C=CC1(O)C(=C)COC1=S**
1. C=C[C@@]12O[C@]1(S)OCC2=C; activation energy 48.2 ± 0.7 kcal/mol
2. C=CC(=O)C(=C)CO[C]S; activation energy 59.2 ± 0.7 kcal/mol
3. C#C.CC1=C(O)C(=S)OC1; activation energy 60.6 ± 0.7 kcal/mol
4. OC12CCCC1=COC2=S; activation energy 66.4 ± 2.1 kcal/mol
5. C=CC1(C(=C)CO)OC1=S; activation energy 66.9 ± 0.7 kcal/mol
6. C#C.C=C1COC(S)=C1O; activation energy 85.8 ± 0.8 kcal/mol
7. C=CCOC(=S)C(=O)C=C; activation energy 88.9 ± 0.7 kcal/mol

---

**C=NC(F)(P)C(=C)C**
1. C=NC(=P)C(=C)C.F; activation energy 41.3 ± 0.6 kcal/mol
2. C#N.CC(C)=C(F)P; activation energy 46.2 ± 0.6 kcal/mol
3. C=NC1(F)PC1(C)C; activation energy 56.9 ± 2.1 kcal/mol
4. C=C(C)C1(F)PN1C; activation energy 58.7 ± 0.6 kcal/mol
5. C=C1CCNC1(F)P; activation energy 66.6 ± 0.6 kcal/mol

---

**S=C1CC2=C(Cl)CC12**
1. C=C(Cl)C1=CC(=S)C1; activation energy 22.9 ± 0.6 kcal/mol
2. S[C@@]12C[C@@]13C(Cl)=C[C@H]23; activation energy 34.5 ± 0.6 kcal/mol

---

**CC1ON=C1CBr**
1. C/C=C(\CBr)N=O; activation energy 35.5 ± 0.5 kcal/mol
2. CC=O.N#CCBr; activation energy 40.0 ± 2.1 kcal/mol
3. C=C(N=O)C(C)Br; activation energy 55.6 ± 0.5 kcal/mol
4. CC=O.N=C=CBr; activation energy 70.7 ± 0.5 kcal/mol